Isomers by computed energy, kcal/mol (gas phase, electronic energies; best shapes found; from a machine-learned potential)

CC1=C(O)CNC1=S  0.0
Cc1c(O)c[nH]c1S  7.4 ± 0.6
CC1=C(O)CN=C1S  12.4 ± 0.6
CNC(=S)C(C)=C=O  17.1 ± 0.6

C=C1C=CC/C(=C(\C)C=S)S1  0.0
CC(=C=S)C1C=CC=C(C)S1  2.9 ± 0.8
CC(=C=S)[C@]12CC=C[C@@]1(C)S2  6.0 ± 0.8
CC(=C=S)C1(S)C=CC=C1C  9.1 ± 0.8
C=C1C=CCC1(S)C(C)=C=S  10.8 ± 0.8
C=C/C=C(/C)C(=S)C(C)=C=S  14.1 ± 0.8

CCOC(O)CN(C)C  0.0
COC(CN(C)C)OC  12.2 ± 0.6
COCC(OC)N(C)C  16.4 ± 0.6

C=C(C)C(C)(OC)OC  0.0
C=CCC(C)(OC)OC  1.3 ± 0.4
C/C=C/C(C)(OC)OC  4.0 ± 0.4
COC(C)(OC)C1CC1  6.7 ± 0.4
COCC/C=C(/C)OC  8.0 ± 0.4

S[C@H]1PCO[C@H]1CCl  0.0
C=P[C@H](S)[C@@H](O)CCl  9.4 ± 0.6
OCP/C(S)=C\CCl  12.0 ± 0.6
OCPC(S)/C=C/Cl  14.6 ± 0.6
C=[PH]1OC(CCl)C1S  19.5 ± 0.6
S=CPCOCCCl  20.8 ± 0.6
S[PH]1=CC(CCl)OC1  25.6 ± 0.6
ClCC1OC[PH2]2SC12  34.4 ± 0.6

CCOC(O)COC  0.0
COC(C)(OC)OC  3.1 ± 0.3
COCC(OC)OC  16.1 ± 0.3

COC(C#N)(CC=O)OC  0.0
COC1(OC)CC(=O)C1=N  13.2 ± 0.7
COC1(OC)[C]NC(=O)C1  20.2 ± 0.7
COC1(OC)C(=N)C1C=O  36.5 ± 0.7

CCC(C)NC(=S)Cl  0.0
C[C@H]1CC[C@](S)(Cl)N1  1.2 ± 0.6
CCC(C)SC(=N)Cl  6.0 ± 0.6
CCC(C)/N=C(/S)Cl  9.9 ± 0.6

N=N/C(=C/Cl)CO  0.0
OCC1=NNC1Cl  7.9 ± 0.5
Cl[C@H]1NN[C@@]12CO2  23.0 ± 0.5
OCC1=[NH+][N-]C1Cl  36.5 ± 0.5

COCC1=[O+]CC(=N)O1  0.0
COC/C(O)=[O+]/CC#N  0.4 ± 0.7
C[OH+]CC(=O)OCC#N  3.3 ± 0.7
COC/C(O)=[O+]/C=C=N  20.3 ± 0.7